Lowest calculated barriers found (gas phase, electronic energies; relative to the pair in contact; products in contact; closed-shell steps only; from a machine-learned potential)

{"reactant": "COC(=O)/C=C/[N+](=O)[O-].[Br-]", "reactions_kj_mol": [{"product": "COC(=O)/C=C/Br.O=N[O-]", "barrier": 113, "reaction_energy": 76, "error": 3, "type": "substitution at carbon"}, {"product": "COC(=O)/C=[C-]/[N+](=O)O.[Br-]", "barrier": 169, "reaction_energy": 119, "error": 3, "type": "hydrogen shift, carried by another molecule"}, {"product": "CBr.O=C([O-])/C=C/[N+](=O)[O-]", "barrier": 252, "reaction_energy": 28, "error": 3, "type": "substitution at carbon"}, {"product": "COC(=O)C(Br)[C]N([O-])O", "barrier": 279, "reaction_energy": 208, "error": 3, "type": "addition"}]}

* * *

{"reactant": "NC/C=C/[N+](=O)[O-].[Br-]", "reactions_kj_mol": [{"product": "NC/C=C\\Br.O=N[O-]", "barrier": 195, "reaction_energy": 86, "error": 3, "type": "substitution at carbon"}, {"product": "NC/C=[C-]/[N+](=O)O.[Br-]", "barrier": 212, "reaction_energy": 128, "error": 2, "type": "hydrogen shift, carried by another molecule"}]}

* * *

{"reactant": "O=[N+]([O-])/C=C/c1ccc(C(F)(F)F)cc1.[Cl-]", "reactions_kj_mol": [{"product": "O=N/C=C/c1ccc(C(F)(F)F)cc1.[O-]Cl", "barrier": 288, "reaction_energy": 268, "error": 5, "type": "substitution at oxygen"}, {"product": "F[C-](F)F.O=[N+]([O-])/C=C/c1ccc(Cl)cc1", "barrier": 315, "reaction_energy": 260, "error": 5, "type": "substitution at carbon"}]}

* * *

{"reactant": "O=[N+]([O-])/C=C\\c1cccs1.[Cl-]", "reactions_kj_mol": [{"product": "Cl/C=C/c1cccs1.O=N[O-]", "barrier": 215, "reaction_energy": 49, "error": 3, "type": "substitution at carbon"}, {"product": "O=[N+]([O-])\\C=C/C([S-])=C/C=C\\Cl", "barrier": 235, "reaction_energy": 130, "error": 3}, {"product": "Cl.O=[N+]([O-])C=C=C=C/C=C\\[S-]", "barrier": 247, "reaction_energy": 205, "error": 3}]}

* * *

{"reactant": "O=[N+]([O-])/C=C/O.[Cl-]", "reactions_kj_mol": [{"product": "Cl.O=[N+]([O-])/C=C/[O-]", "barrier": 85, "reaction_energy": 77, "error": 2, "type": "hydrogen transfer between molecules"}, {"product": "O/C=C\\Cl.O=N[O-]", "barrier": 223, "reaction_energy": 133, "error": 2, "type": "substitution at carbon"}]}

* * *

{"reactant": "O=[N+]([O-])/C=C/CF.[Cl-]", "reactions_kj_mol": [{"product": "Cl.[O-][N+]([O-])=C/C=C\\F", "barrier": 95, "reaction_energy": 93, "error": 2, "type": "hydrogen transfer between molecules"}, {"product": "FC/C=C\\Cl.O=N[O-]", "barrier": 182, "reaction_energy": 82, "error": 2, "type": "substitution at carbon"}, {"product": "C#CCF.O=NO.[Cl-]", "barrier": 239, "reaction_energy": 76, "error": 2}]}

* * *

{"reactant": "CC/C=C\\[N+](=O)[O-].[Cl-]", "reactions_kj_mol": [{"product": "C/C=C/C=[N+]([O-])[O-].Cl", "barrier": 90, "reaction_energy": 88, "error": 2, "type": "hydrogen transfer between molecules"}, {"product": "CC/C=C/Cl.O=N[O-]", "barrier": 208, "reaction_energy": 60, "error": 2, "type": "substitution at carbon"}, {"product": "C#CCC.Cl.O=N[O-]", "barrier": 215, "reaction_energy": 159, "error": 2, "type": "loss of hydrogen chloride"}]}

* * *

{"reactant": "O=[N+]([O-])/C=C/c1ccncc1.[Cl-]", "reactions_kj_mol": [{"product": "Cl/C=C\\c1ccncc1.O=N[O-]", "barrier": 204, "reaction_energy": 66, "error": 4, "type": "substitution at carbon"}, {"product": "O=N/C=C/c1ccncc1.[O-]Cl", "barrier": 284, "reaction_energy": 265, "error": 4, "type": "substitution at oxygen"}]}